Easiest reactions found, calculated (gas phase, electronic energies; products apart; closed-shell steps only; from a machine-learned potential)

reaction, barrier, reaction energy (kcal/mol)
CCCC(P)CCO>>CCC.OCCC=P,86 ± 2,+20 ± 1
CCCC(P)CCO>>C=O.CCCC(C)P,91 ± 1,+17 ± 1
CO/C(C)=N\C(C)=C(C)C>>CC(=O)/N=C(/C)C(C)(C)C,54 ± 1,-22 ± 1